Calculated reactions, lowest barriers found (electronic energies, gas phase; products apart; from a machine-learned potential, ±2 kJ/mol)

Reactant: SC1=CNCCO1
Product: OCCNC=C=S
Reaction energy: +82 kJ/mol
Barrier: 184 kJ/mol

Reactant: SC1=CNCCO1
Product: S=C1CNCCO1
Reaction energy: -17 kJ/mol
Barrier: 213 kJ/mol

Reactant: SC1=CNCCO1
Product: C=C.N=CC(=O)S
Reaction energy: +53 kJ/mol
Barrier: 213 kJ/mol

Reactant: SC1=CNCCO1
Product: C=N/C=C(/S)OC
Reaction energy: +81 kJ/mol
Barrier: 452 kJ/mol